Calculated start, saddle point and product (gas phase, no zero-point energy; ±0.02 eV)

CC1(F)N=C(Br)C1=O → C/C(F)=N\C(Br)=C=O (ring opening)

Reactant (Å):
C 1.1 0.3 -1.1
C 0.2 0.5 0.1
F 0.6 1.6 0.8
N -1.3 0.6 -0.2
C -1.5 -0.5 0.6
Br -3.1 -1.3 0.9
C -0.1 -0.7 1.1
O 0.5 -1.4 1.8
H 2.1 0.2 -0.8
H 1.0 1.2 -1.7
H 0.8 -0.6 -1.6

Transition state (Å), 1.42 eV above it:
C 0.9 0.2 -1.1
C 0.2 0.9 0.1
F 0.8 2.0 0.4
N -1.1 0.8 0.3
C -1.3 -0.4 0.7
Br -2.8 -1.5 0.3
C -0.1 -0.9 1.3
O 0.5 -1.4 2.2
H 1.9 -0.0 -0.9
H 0.9 1.0 -1.9
H 0.3 -0.6 -1.4

Product (Å), at 0.22 eV:
C 1.2 0.4 -0.7
C -0.0 1.2 -0.2
F 0.1 2.5 -0.4
N -1.1 0.7 0.3
C -1.3 -0.6 0.6
Br -3.1 -1.2 0.6
C -0.4 -1.5 1.0
O 0.4 -2.2 1.3
H 1.9 0.4 0.1
H 1.6 1.0 -1.5
H 0.9 -0.6 -1.0

Changing bonds at start, saddle and product (Å; atoms numbered as listed): C2–C7 1.56, 2.17, 2.91